Isomers, calculated energies in kJ/mol (electronic energies, gas phase; best shapes found; from a machine-learned potential, ±3 kJ/mol)

| isomer | energy |
|---|---|
| CC(C)C1CCC(N)=N1 | 0 |
| C=C(/N=C(\C)N)C(C)C | 66 |
| C/C=C(C)\N=C(\N)CC | 67 |
| CC(C)C1(C)CC(N)=N1 | 83 |
| C=C(N)/N=C(\C)C(C)C | 93 |
| C/C(N)=N\[C@]1(C)C[C@@H]1C | 109 |
| C=C([NH-])/[NH+]=C(\C)C(C)C | 254 |
| C=C([NH3+])[N-]C(=C)C(C)C | 275 |
| [CH-]=C([NH3+])/N=C(\C)C(C)C | 376 |

| isomer | energy |
|---|---|
| CCC1=C[Si](C)(Cl)CC1 | 0 |
| CCC#C[Si](C)(Cl)CC | 91 |
| CC[Si@](C)(Cl)C1=C[C@H]1C | 193 |

| isomer | energy |
|---|---|
| C=NC(S)(Cl)NC | 0 |
| C=NC([S-])(Cl)[NH2+]C | 55 |
| C=[NH+]C([S-])(Cl)NC | 79 |

| isomer | energy |
|---|---|
| COC1(CO)C(=O)N1C | 0 |
| C=C(OC)C(=O)N(C)O | 19 |
| COC1(C)ON(C)C1=O | 23 |
| C=[N+]([O-])/C(O)=C(\C)OC | 120 |
| COC1=C(N(C)O)OC1 | 206 |

| isomer | energy |
|---|---|
| CC1[SH+]C1(C)C | 0 |
| CC(C)(C)C=[SH+] | 42 |
| C[C+](C)CCS | 76 |
| C[C+](C)C(C)S | 89 |

| isomer | energy |
|---|---|
| NCC[C@H]1C(N)=CC[C@@H]1N | 0 |
| C=C[C@]1(N)NC[C@@H]1CCN | 113 |
| C=C=C(N)C(CN)CCN | 139 |

| isomer | energy |
|---|---|
| NCC(=O)NCO | 0 |
| N=C(CN)OCO | 77 |
| NC/C(O)=N\CO | 77 |
| N/C=C(/O)NCO | 107 |
| NCC1(O)NCO1 | 118 |

| isomer | energy |
|---|---|
| CC1=C(C=S)CC1Cl | 0 |
| C[C@H]1C(C=S)=C[C@@H]1Cl | 18 |
| C[C@H]1C(=C=S)C[C@@H]1Cl | 27 |
| C[C@H](Cl)[C@H]1CC1=C=S | 64 |
| C=CC(Cl)CC#CS | 77 |

| isomer | energy |
|---|---|
| NCC(=O)NCC(F)F | 0 |
| NC/C(O)=N\CC(F)F | 76 |
| N/C=C(/O)NCC(F)F | 109 |
| OC1(NCC(F)F)CN1 | 166 |

| isomer | energy |
|---|---|
| CCC(N)C(=O)NCO | 0 |
| CCC(N)/C(O)=N\CO | 81 |
| CC/C(N)=C(\O)NCO | 113 |
| CC[C@H](N)[C@]1(O)NCO1 | 124 |
| CC[C@H]1N[C@]1(O)NCO | 150 |